Isomers, calculated energies in kJ/mol (gas phase, electronic energies; best shapes found; machine-learned potential)

CC(=O)C(F)C=N  0
C/C(O)=N\C=C\F  6 ± 2
[C-]#[N+]C(C)(O)CF  51 ± 2
CC1=N[C@H](O)[C@H]1F  61 ± 2
C[C@@]1(O)N=C[C@H]1F  70 ± 2

---

C=C1CC(C)=C1C  0
C=C1CC(C)C1=C  16 ± 1
C=C=C(C)C(=C)C  26 ± 1
C=C1[C@]2(C)C[C@]12C  108 ± 1

---

CSC1=CSBOC1C  0
CSC1=C(C)O[BH2-][S+]=C1  103 ± 3
C=C1O[BH2-][SH+]C=C1SC  204 ± 3

---

COC1(C)CSC=N1  0
C=C(CSC=N)OC  83 ± 2
[C-]#[N+]C(C)(CS)OC  100 ± 2
COC1(C)CN1C=S  133 ± 2

---

O=NOc1cccnc1OS(=O)(=O)O  0
O=[N+]([O-])c1cccnc1OS(=O)(=O)O  21 ± 4
O=C1N=CC=C/C1=[N+](\[O-])OS(=O)(=O)O  114 ± 4
O=Nc1cccnc1OS(=O)(=O)OO  264 ± 4

---

OCCC1=CCC=C1  0
OC/C=C1/C=CCC1  3 ± 1
CC1C=C/C1=C/CO  114 ± 1
C=C1C=CC1CCO  123 ± 1
OCCC1=C[C@@H]2C[C@H]12  191 ± 1
OCC[C@@]12C=C[C@@H]1C2  199 ± 1

---

C/C(CC=O)=C(\C=O)CF  0
C=C(CC=O)C(C=O)CF  20 ± 3
C=C(C)C(C=O)(C=O)CF  21 ± 3
C=C1C[C@@H](O)[C@]1(C=O)CF  58 ± 3
C=C1C[C@H]2O[C@@H](O)[C@@]12CF  109 ± 3

---

CN=[PH](OC)C1CO1  0
CON(C)/P=C/CO  113 ± 2
CON(C)PC1CO1  178 ± 2

---

C=CCSC=O  0
C1=COCSC1  14 ± 2
C=CCOC=S  49 ± 2

---

N=C1CCCO1  0
N#CCCCO  13 ± 2
NC1=CCCO1  45 ± 2
N=C=CCCO  129 ± 2